Computed reactions, easiest found (gas phase, no zero-point energy; reactants and products apart; machine-learned potential)

C=C=C(N)/C(F)=C(/C)O
1. C=C/C(N)=C(/F)C(C)=O; barrier 8.1 ± 0.6 kcal/mol; ΔE = -30.2 ± 0.6 kcal/mol  ([1,5] hydrogen shift)
2. CC(=O)C1(F)C(C)=C1N; barrier 37.1 ± 0.6 kcal/mol; ΔE = -6.4 ± 0.6 kcal/mol
3. Cc1oc(C)c(F)c1N; barrier 41.1 ± 0.7 kcal/mol; ΔE = -34.9 ± 0.6 kcal/mol
PC1=NC1
1. [C-]#[N+]CP; barrier 40.3 ± 0.3 kcal/mol; ΔE = -15.8 ± 0.3 kcal/mol
2. N=C1CP1; barrier 57.8 ± 2.0 kcal/mol; ΔE = -13.6 ± 0.3 kcal/mol
3. CN=C=P; barrier 61.1 ± 0.3 kcal/mol; ΔE = -20.4 ± 0.3 kcal/mol
4. P=C1CN1; barrier 64.8 ± 0.3 kcal/mol; ΔE = 0.7 ± 0.3 kcal/mol  ([1,3] hydrogen shift)
5. P=C1C=N1.[H][H]; barrier 76.0 ± 0.3 kcal/mol; ΔE = 40.2 ± 0.3 kcal/mol  (loss of hydrogen)
CC(=S)C1=CC1Br
1. CC(SBr)=C1C=C1; barrier 29.5 ± 0.5 kcal/mol; ΔE = 7.4 ± 0.5 kcal/mol  ([1,5] shift of a group)
2. C/C(S)=C1C=C\1Br; barrier 55.0 ± 0.5 kcal/mol; ΔE = 14.3 ± 0.5 kcal/mol  ([1,5] hydrogen shift)
3. C=C(S)C1=CC1Br; barrier 59.6 ± 0.5 kcal/mol; ΔE = 2.3 ± 0.5 kcal/mol  ([1,3] hydrogen shift)
CC(N)=C=CF.O[C@@]12N[C@@H]1[SiH2]2
1. C/C(N)=C(/CF)[Si@@H]1[C@H]2N[C@]21O; barrier 39.7 ± 0.8 kcal/mol; ΔE = -52.8 ± 0.8 kcal/mol  (addition)